Loss of ketene: 6 computed examples (gas phase, electronic energies; products apart; closed-shell steps only; from a machine-learned potential)

(barrier, reaction energy; kcal/mol)
- C=C(O)C(/C=C/C)CC → C=C=O.CC/C=C/CC: 47 ± 1, 17 ± 1
- C/C=N/SC(C)=O → C=C=O.CCN=S: 76 ± 1, 52 ± 2
- CC(=O)ONCC(=O)O → C=C=O.O=C(O)CNO: 78 ± 1, 39 ± 1
- CC(=O)ONCCC(=O)O → C=C=O.O=C(O)CCNO: 80 ± 1, 39 ± 1
- C=CCCNOC(C)=O → C=C=O.C=CCCNO: 80 ± 1, 40 ± 1
- C=C(O)C1(C)CCCO1 → C=C=O.CC1CCCO1: 96 ± 2, 20 ± 1